Calculated reactions, lowest barriers found (gas phase, electronic energies; reactants and products apart; machine-learned potential, ±0.5 kcal/mol)

Start: C/N=C(/N)S.CO/C=C\CS
  COC(CCS)N(C)C(N)=S   energy change -36.6 kcal/mol, barrier 16.1 kcal/mol
  COCC(CS)N(C)C(N)=S   energy change -30.4 kcal/mol, barrier 28.3 kcal/mol
  C=N[C@@](N)(S)[C@H](CCS)OC   energy change -9.1 kcal/mol, barrier 45.3 kcal/mol

* * *

Start: CC(C)=C(O)/C=N/CF
  C=C(C)/C(O)=C\NCF   energy change 12.2 kcal/mol, barrier 42.0 kcal/mol
  CC(C)C(=O)/C=N/CF   energy change -1.3 kcal/mol, barrier 72.9 kcal/mol

* * *

Start: C[C@@H]1C=C(O)[C@](O)(C(=O)O)C1
  C[C@H]1C[C@]2(O)C(=O)[C@H]1C2(O)O   energy change 28.8 kcal/mol, barrier 51.5 kcal/mol
  CC1C=C(O)C(=O)C1.O.[C-]#[O+]   energy change 17.7 kcal/mol, barrier 59.1 kcal/mol
  C[C@@H]1CC(=O)[C@](O)(C(=O)O)C1   energy change -8.7 kcal/mol, barrier 68.7 kcal/mol
  C[C@@H]1C[C@@]2(O)O[C@@]2(C(=O)O)C1   energy change 5.4 kcal/mol, barrier 69.5 kcal/mol
  CC1C=C(O)C(C(=O)O)=C1.O   energy change 6.5 kcal/mol, barrier 72.3 kcal/mol
  CC(/C=C/O)CC(=O)C(=O)O   energy change 15.1 kcal/mol, barrier 97.0 kcal/mol